Computed reactions, easiest found (electronic energies, gas phase; products apart; from a machine-learned potential)

C=CN(CS)C(C)=N

| product | barrier (eV) | reaction energy (eV) |
|---|---|---|
| C=CN(C[S-])C(C)=[NH2+] | 0.64 ± 0.02 | +0.59 ± 0.03 |
| C/C=[N+](\C[S-])C(C)=N | 1.45 ± 0.03 | +1.16 ± 0.02 |
| C=CNC(C)=N.C=S | 2.06 ± 0.02 | +1.00 ± 0.02 |
| C=CNCS.CC#N | 3.04 ± 0.03 | +0.51 ± 0.02 |
| C=C[NH+](CS)C(=C)[NH-] | 3.38 ± 0.02 | +2.49 ± 0.02 |

C=C=C(ONC)C(C)=S

| product | barrier (eV) | reaction energy (eV) |
|---|---|---|
| C=C1SC(C)=C1ONC | 0.85 ± 0.03 | -0.50 ± 0.03 |
| C=CC(=O)C(C)=S.C=N | 1.14 ± 0.03 | -1.79 ± 0.03 |
| C=C1SC(C)(NC)C1=O | 1.66 ± 0.09 | -2.89 ± 0.03 |

C=CC(OC)C(=O)C=C=CS

| product | barrier (eV) | reaction energy (eV) |
|---|---|---|
| C=C/C(OC)=C([O-])\C=C\C=[SH+] | 1.63 ± 0.03 | +0.41 ± 0.09 |
| C=CC(OC)/C(O)=C/C#CS | 1.63 ± 0.03 | +0.13 ± 0.03 |
| C=C[C@H](OC)[C@]1(O)C=C1C=S | 1.64 ± 0.03 | +1.01 ± 0.03 |
| C=CC(OC)C(=O)/C=C\C=S | 1.96 ± 0.03 | -0.69 ± 0.03 |
| C/C=C\C(=O)C=C=CS.C=O | 2.27 ± 0.03 | +0.22 ± 0.03 |

N#C[BH-]=C=[NH2+]

| product | barrier (eV) | reaction energy (eV) |
|---|---|---|
| N#C/B=C/N | 0.85 ± 0.02 | +0.61 ± 0.02 |
| N=C=[BH-]C#[NH+] | 2.19 ± 0.02 | +0.50 ± 0.02 |
| N#C[BH2-]C#[NH+] | 2.65 ± 0.02 | -0.58 ± 0.02 |
| [NH2+]=C=[B-]1C=N1 | 3.20 ± 0.09 | +1.49 ± 0.02 |